Calculated start, saddle point and product (gas phase, electronic energies; from a machine-learned potential, ±0.4 kcal/mol)

CO[C@H](N)[C@@H](O)[C@H]1C[C@H]1C → CO.C[C@@H]1C[C@@H]1[C@H](O)C=N (loss of methanol)

25
reactant, positions in Å
C -2.16 0.64 -2.12
O -1.78 0.79 -0.78
C -0.93 -0.25 -0.31
N -1.54 -1.55 -0.24
C -0.47 0.18 1.09
O -1.37 -0.31 2.07
C 0.95 -0.22 1.46
C 1.85 -1.09 0.63
C 2.18 0.36 0.82
C 2.11 1.36 -0.30
H -2.69 1.54 -2.41
H -1.28 0.52 -2.77
H -2.82 -0.22 -2.27
H -0.09 -0.32 -1.00
H -1.70 -1.93 -1.16
H -2.42 -1.49 0.25
H -0.57 1.27 1.14
H -1.23 -1.26 2.12
H 1.03 -0.36 2.53
H 1.50 -1.40 -0.35
H 2.45 -1.83 1.14
H 2.99 0.55 1.52
H 3.01 1.33 -0.91
H 2.02 2.37 0.10
H 1.26 1.20 -0.96

25
transition state, 61.6 kcal/mol above the reactant
C -1.34 2.04 -1.47
O -1.21 1.51 -0.20
C -1.10 -0.85 -0.18
N -2.34 -0.59 -0.49
C -0.60 -0.60 1.21
O -1.03 -1.78 1.92
C 0.88 -0.44 1.41
C 1.89 -1.39 0.78
C 1.93 0.09 0.49
C 1.69 0.62 -0.90
H -2.02 2.91 -1.49
H -0.38 2.39 -1.89
H -1.75 1.32 -2.20
H -0.55 -1.54 -0.81
H -2.68 -0.90 -1.39
H -2.52 0.40 -0.17
H -1.14 0.25 1.62
H -0.28 -2.37 1.95
H 1.07 -0.23 2.46
H 1.55 -2.02 -0.03
H 2.64 -1.84 1.41
H 2.71 0.63 1.02
H 2.63 0.62 -1.45
H 1.30 1.63 -0.85
H 0.97 0.02 -1.45

25
product, 9.4 kcal/mol relative to the reactant
C -1.81 2.72 -1.41
O -1.86 1.83 -0.32
C -0.88 -1.59 -0.12
N -1.54 -0.98 -1.01
C -0.50 -0.94 1.18
O -1.01 -1.78 2.22
C 0.98 -0.73 1.40
C 2.06 -1.44 0.60
C 1.91 0.06 0.51
C 1.46 0.73 -0.76
H -1.93 3.73 -1.02
H -0.85 2.67 -1.94
H -2.61 2.53 -2.13
H -0.62 -2.65 -0.20
H -1.76 -1.59 -1.80
H -1.84 0.92 -0.67
H -1.03 0.00 1.28
H -0.37 -2.49 2.37
H 1.19 -0.63 2.46
H 1.75 -2.00 -0.27
H 2.91 -1.85 1.12
H 2.64 0.62 1.07
H 2.33 1.00 -1.36
H 0.89 1.64 -0.54
H 0.82 0.08 -1.36

Changing bonds at start, saddle and product (Å; atoms numbered as listed): O2–C3 1.42, 2.36, 3.56; N4–H16 1.01, 1.06, 1.95; O2–H16 2.58, 1.72, 0.97


CC(O)OCCl → CC=O.OCCl (loss of acetaldehyde)

13
reactant, positions in Å
C -0.24 -0.32 -1.83
C 0.10 -0.41 -0.37
O 1.32 -1.07 -0.25
O 0.19 0.92 0.14
C -0.20 1.08 1.44
Cl 0.92 0.28 2.63
H -0.26 -1.32 -2.26
H -1.20 0.16 -1.97
H 0.53 0.27 -2.33
H -0.68 -0.93 0.20
H 1.55 -1.11 0.68
H -0.18 2.13 1.68
H -1.17 0.63 1.65

13
transition state, 48.1 kcal/mol above the reactant
C -0.44 -0.69 -1.73
C 0.27 -0.83 -0.42
O 1.55 -0.95 -0.39
O 0.47 0.87 0.23
C -0.05 1.30 1.43
Cl 0.16 0.10 2.77
H -0.49 -1.69 -2.18
H -1.45 -0.32 -1.60
H 0.13 -0.05 -2.39
H -0.32 -1.25 0.40
H 1.47 0.16 0.16
H 0.46 2.20 1.76
H -1.12 1.46 1.35

13
product, 4.4 kcal/mol relative to the reactant
C -0.33 -1.36 -1.25
C 1.07 -1.34 -0.75
O 1.65 -0.36 -0.33
O 0.07 1.90 0.04
C -0.30 1.85 1.36
Cl -1.44 0.47 1.71
H -0.92 -2.00 -0.60
H -0.76 -0.36 -1.26
H -0.35 -1.80 -2.25
H 1.61 -2.30 -0.78
H 0.70 1.18 -0.13
H 0.53 1.68 2.04
H -0.85 2.74 1.61

Changing bonds at start, saddle and product (Å; atoms numbered as listed): C2–O4 1.43, 1.84, 3.49; O3–H11 0.96, 1.24, 1.82; O4–H11 2.51, 1.22, 0.97


C/C=C/C(=O)C(C)(C)CC → C/C=C/C(O)=C(C)C.C=C (loss of ethylene)

26
reactant, positions in Å
C -1.87 3.18 -1.28
C -1.44 1.76 -1.40
C -0.50 1.18 -0.66
C -0.14 -0.25 -0.85
O -0.66 -0.92 -1.73
C 0.89 -0.86 0.10
C 1.11 -2.32 -0.25
C 2.21 -0.10 -0.07
C 0.40 -0.70 1.55
C -0.96 -1.32 1.83
H -1.32 3.70 -0.50
H -2.94 3.24 -1.04
H -1.73 3.71 -2.22
H -1.94 1.14 -2.15
H 0.02 1.75 0.10
H 1.50 -2.42 -1.26
H 0.19 -2.89 -0.21
H 1.83 -2.76 0.44
H 2.97 -0.54 0.58
H 2.57 -0.16 -1.10
H 2.12 0.95 0.20
H 1.16 -1.16 2.20
H 0.38 0.36 1.81
H -1.73 -0.89 1.19
H -1.25 -1.15 2.87
H -0.96 -2.40 1.66

26
transition state, 58.7 kcal/mol above the reactant
C -1.72 3.27 -1.22
C -1.47 1.81 -1.10
C -0.29 1.27 -0.76
C -0.08 -0.18 -0.69
O -1.09 -0.96 -0.95
C 1.05 -0.75 -0.11
C 1.35 -2.20 -0.41
C 2.26 0.06 0.28
C 0.01 -0.99 1.71
C -1.23 -1.61 1.52
H -0.84 3.85 -0.94
H -2.55 3.58 -0.58
H -1.99 3.53 -2.24
H -2.28 1.13 -1.32
H 0.56 1.92 -0.56
H 1.93 -2.27 -1.33
H 0.45 -2.79 -0.53
H 1.96 -2.64 0.39
H 2.82 -0.46 1.06
H 2.93 0.19 -0.57
H 2.00 1.05 0.66
H 0.86 -1.58 2.03
H 0.04 0.05 2.02
H -1.33 -1.42 0.09
H -2.13 -1.06 1.78
H -1.29 -2.69 1.62

26
product, 33.0 kcal/mol relative to the reactant
C -1.56 3.61 -0.90
C -1.33 2.14 -0.78
C -0.11 1.58 -0.74
C 0.12 0.15 -0.65
O -1.05 -0.57 -0.72
C 1.33 -0.44 -0.53
C 1.49 -1.94 -0.53
C 2.61 0.32 -0.37
C -0.80 -1.89 2.26
C -1.82 -2.62 1.83
H -0.62 4.16 -0.96
H -2.12 3.99 -0.04
H -2.15 3.85 -1.79
H -2.20 1.50 -0.73
H 0.76 2.22 -0.80
H 2.36 -2.21 -1.13
H 0.63 -2.46 -0.95
H 1.66 -2.33 0.48
H 3.16 -0.05 0.50
H 3.26 0.15 -1.24
H 2.47 1.39 -0.25
H 0.02 -2.34 2.81
H -0.75 -0.82 2.09
H -0.90 -1.43 -0.32
H -2.65 -2.17 1.30
H -1.87 -3.68 2.01

Changing bonds at start, saddle and product (Å; atoms numbered as listed): C6–C9 1.54, 2.11, 3.79; C10–H24 1.09, 1.44, 2.62; O5–H24 3.11, 1.16, 0.96